Computed reactions, easiest found (electronic energies, gas phase; products apart; closed-shell steps only)

product, barrier, reaction energy (kJ/mol)

CCC(C)(C)C/C(Br)=N/N
Br.CCC(C)(C)C=C=NN	181 ± 3	153 ± 3
C=C(Br)NN.CC=C(C)C	272 ± 3	155 ± 3
CCC(C)(C)CN(N)[C]Br	365 ± 3	169 ± 3

C=C(F)/C(N)=N\CO
C/C(F)=C(N)\N=C/O	162 ± 2	-44 ± 2
C=C(F)C(=N)N.C=O	186 ± 2	60 ± 2
C=C(F)C(=N)NCO	191 ± 2	-26 ± 2
C=N/C(N)=C(/F)CO	217 ± 2	39 ± 2
CC1(F)OCN=C1N	223 ± 2	-110 ± 2
NC1=C(F)CN1CO	241 ± 3	103 ± 2

C[C@@H]1CC[C@H](O)N1
CC1CCC=N1.O	203 ± 2	31 ± 2
CC1CC=CN1.O	219 ± 2	58 ± 2
CC(N)CCC=O	244 ± 2	24 ± 2
C[C@@H]1[CH-]C[C@H](O)[NH2+]1	317 ± 2	270 ± 2

ClC1CC2(CC2)C1
CC=C1CC(Cl)C1	290 ± 9	-36 ± 2
C=C1CCC(Cl)C1	322 ± 9	-118 ± 2
C1=CC2(C1)CC2.Cl	338 ± 2	103 ± 2
CCC1=CC(Cl)C1	343 ± 9	-28 ± 2
CC(Cl)CC1=CC1	460 ± 2	74 ± 2